Lowest calculated barriers found (gas phase, electronic energies; products apart; closed-shell steps only)

Start: C[C@]1(Cl)CCCC[C@@H]1O

| product | barrier (kcal/mol) | reaction energy (kcal/mol) | kind |
|---|---|---|---|
| C[C@@]1(O)CCCC[C@H]1Cl | 55.2 ± 0.6 | -0.3 ± 0.6 |  |
| CC1=C(O)CCCC1.Cl | 56.0 ± 0.6 | 17.8 ± 0.6 | loss of hydrogen chloride |
| C=C1CCCCC1O.Cl | 56.5 ± 0.7 | 23.0 ± 0.6 | loss of hydrogen chloride |
| CC1=CCCCC1O.Cl | 57.8 ± 0.6 | 21.3 ± 0.6 | loss of hydrogen chloride |
| CCCCC(C)(Cl)C=O | 89.8 ± 0.6 | 15.0 ± 0.6 |  |
| CC(Cl)CCCCC=O | 96.2 ± 0.6 | 15.9 ± 0.6 |  |
| C=C(O)C(C)(Cl)CCC | 99.3 ± 2.1 | 19.5 ± 0.6 |  |


Start: C[C@]12OCSN[C@H]1O2

| product | barrier (kcal/mol) | reaction energy (kcal/mol) | kind |
|---|---|---|---|
| C/C([O-])=C/[NH+]=S.C=O | 23.5 ± 0.6 | 10.2 ± 0.6 | loss of formaldehyde |
| CC1OCSNC1=O | 41.6 ± 0.6 | -25.8 ± 0.6 |  |
| C=C1OCSNC1O | 49.3 ± 0.6 | -4.0 ± 0.6 |  |
| C=S.CC(=O)OC=N | 51.7 ± 0.6 | -9.1 ± 0.6 |  |
| CC1(O)C=NSCO1 | 56.0 ± 0.6 | -16.0 ± 0.6 |  |


Start: CCO[C@]1([C@@H](C)Cl)CS1

| product | barrier (kcal/mol) | reaction energy (kcal/mol) | kind |
|---|---|---|---|
| CCO/C(=C/S)C(C)Cl | 46.6 ± 0.6 | 0.5 ± 0.6 |  |
| CCO/C(CS)=C(/C)Cl | 46.9 ± 0.6 | 4.6 ± 0.6 |  |
| [CH2-]/[S+]=C(/OCC)C(C)Cl | 47.1 ± 0.6 | 39.0 ± 0.6 | ring opening |
| CCSCC(=O)C(C)Cl | 63.8 ± 0.6 | -15.8 ± 0.6 |  |
| C=C.C[C@@H](Cl)[C@@]1(O)CS1 | 64.5 ± 0.6 | 16.5 ± 0.6 | loss of ethylene |
| CCOC(=S)CC(C)Cl | 73.4 ± 2.1 | -15.7 ± 0.6 |  |
| CCOC1(C(C)Cl)[CH-][SH+]1 | 75.0 ± 0.6 | 62.1 ± 0.6 | [1,2] hydrogen shift |
| C/C(Cl)=C1/CS1.CCO | 78.2 ± 0.6 | 25.0 ± 0.6 | loss of ethanol |